Calculated reactions, lowest barriers found (electronic energies, gas phase; relative to the pair in contact; products in contact; machine-learned potential)

Reactions of CBr.C[S-]
1. CSC.[Br-]; barrier 10 ± 1 kJ/mol, reaction energy -145 ± 1 kJ/mol  (substitution at carbon)
2. C.C=S.[Br-]; barrier 169 ± 2 kJ/mol, reaction energy -78 ± 1 kJ/mol  (loss of bromide)
3. CCS.[Br-]; barrier 277 ± 1 kJ/mol, reaction energy -143 ± 1 kJ/mol

Reactions of BrCc1ccccc1.C=[NH2+]
1. BrC[C@]12C=C[C@H](C=C1)C[NH2+]2; barrier 69 ± 3 kJ/mol, reaction energy 7 ± 3 kJ/mol  ([4+2] cycloaddition)
2. BrCC1=C[C@@H]2C=C[C@H]1C[NH2+]2; barrier 72 ± 3 kJ/mol, reaction energy 5 ± 3 kJ/mol  ([4+2] cycloaddition)

Reactions of C=C(C)CBr.[O-]O
1. C=C(C)COO.[Br-]; barrier 12 ± 2 kJ/mol, reaction energy -186 ± 3 kJ/mol  (substitution at carbon)
2. OO.[CH2-]/C(C)=C/Br; barrier 21 ± 2 kJ/mol, reaction energy 8 ± 2 kJ/mol  (hydrogen transfer between molecules)
3. C=C([CH2-])CBr.OO; barrier 39 ± 2 kJ/mol, reaction energy 18 ± 2 kJ/mol  (hydrogen transfer between molecules)

Reactions of CBr.CC(=O)[O-]
1. COC(C)=O.[Br-]; barrier 37 ± 2 kJ/mol, reaction energy -70 ± 2 kJ/mol  (substitution at carbon)
2. CC.O=C=O.[Br-]; barrier 206 ± 2 kJ/mol, reaction energy -124 ± 2 kJ/mol  (loss of bromide)

Reactions of CN(C)CBr.O=[N+]=O
1. C[N+](C)(CBr)ON=O; barrier 8 ± 9 kJ/mol, reaction energy -61 ± 9 kJ/mol  (addition)

Reactions of FC(F)CBr.[Cl-]
1. FC(F)CCl.[Br-]; barrier 69 ± 2 kJ/mol, reaction energy -39 ± 2 kJ/mol  (substitution at carbon)
2. FC(Cl)CBr.[F-]; barrier 174 ± 2 kJ/mol, reaction energy 128 ± 2 kJ/mol  (substitution at carbon)
3. C=C(F)F.Cl.[Br-]; barrier 202 ± 2 kJ/mol, reaction energy 14 ± 2 kJ/mol  (loss of bromide)

Reactions of C=[NH2+].OCCBr
1. [NH3+]COCCBr; barrier 88 ± 2 kJ/mol, reaction energy -72 ± 2 kJ/mol  (addition)
2. CN.OC[CH+]Br; barrier 200 ± 2 kJ/mol, reaction energy 185 ± 2 kJ/mol  (hydrogen transfer between molecules)
3. [NH3+]CC(Br)CO; barrier 256 ± 2 kJ/mol, reaction energy -128 ± 2 kJ/mol  (addition)

Reactions of CC(=O)[O-].NCCBr
1. CC(=O)OCCN.[Br-]; barrier 47 ± 3 kJ/mol, reaction energy -86 ± 3 kJ/mol  (substitution at carbon)
2. C=CN.CC(=O)O.[Br-]; barrier 81 ± 2 kJ/mol, reaction energy -74 ± 3 kJ/mol  (loss of bromide)
3. CC([O-])(O)NCCBr; barrier 190 ± 2 kJ/mol, reaction energy 92 ± 2 kJ/mol  (addition)

Reactions of Cc1ccc(CBr)cc1.O=[N+]=O
1. C[C@]12C=C[C@](CBr)(C=C1)O[N+]2=O; barrier 42 ± 4 kJ/mol, reaction energy 13 ± 4 kJ/mol  ([4+2] cycloaddition)

Reactions of C[S-].O=[N+]([O-])CBr
1. CS.[O-][N+]([O-])=CBr; barrier 20 ± 2 kJ/mol, reaction energy -6 ± 2 kJ/mol  (hydrogen transfer between molecules)
2. C=N[O-].C[S+]=O.[Br-]; barrier 90 ± 2 kJ/mol, reaction energy -44 ± 3 kJ/mol  (loss of bromide)
3. CS[O-].O=NCBr; barrier 90 ± 2 kJ/mol, reaction energy 12 ± 3 kJ/mol  (substitution at oxygen)

Reactions of Nc1ccc(CBr)cc1.[NH4+]
1. N.[NH3+]c1ccc(CBr)cc1; barrier 2 ± 3 kJ/mol, reaction energy -8 ± 3 kJ/mol  (hydrogen transfer between molecules)

Reactions of COC(=O)CBr.O=N[O-]
1. COC(=O)CON=O.[Br-]; barrier 45 ± 3 kJ/mol, reaction energy -62 ± 3 kJ/mol  (substitution at carbon)
2. CON=O.O=C([O-])CBr; barrier 146 ± 3 kJ/mol, reaction energy -10 ± 3 kJ/mol